Calculated barriers (gas phase, electronic energies; relative to separate molecules; closed-shell steps only)

From CC(=O)N/C=C\CCl.P
→ CC(=O)NC(P)CCCl: activation energy 43.7 ± 0.6 kcal/mol
→ CC(N/C=C\CCl)OP: activation energy 65.9 ± 0.7 kcal/mol

* * *

From NC(=O)/C=C/CCl.P
→ NC(=O)CC(P)CCl: activation energy 41.5 ± 0.6 kcal/mol
→ NC(=O)C(P)CCCl: activation energy 45.1 ± 2.1 kcal/mol
→ NC(O)(P)/C=C/CCl: activation energy 49.0 ± 0.6 kcal/mol

* * *

From O=C/C=C/CCl.P
→ OC(P)/C=C/CCl: activation energy 44.2 ± 0.5 kcal/mol

* * *

From C=C(C)/C=C/CCl.O=P(O)(O)O
→ CC(C)(/C=C/CCl)OP(=O)(O)O: activation energy 25.1 ± 0.8 kcal/mol
→ C=C(C)CC(CCl)OP(=O)(O)O: activation energy 44.2 ± 0.8 kcal/mol

* * *

From C#CC/C=C/CCl.c1cc[nH]c1
→ C=C(C/C=C/CCl)n1cccc1: activation energy 56.3 ± 0.8 kcal/mol
→ C#CC/C(=C/CCl)C1C=CCN1: activation energy 62.9 ± 0.9 kcal/mol

* * *

From CC/C=C/CCl.c1cc[nH]c1
→ CC[C@@H]1[C@@H](CCl)[C@@H]2C=C[C@H]1N2: activation energy 28.8 ± 0.8 kcal/mol
→ C/C=C/[C@@H](CCl)[C@@H]1CC=CN1: activation energy 46.9 ± 0.8 kcal/mol
→ CC[C@@H](CCCl)[C@@H]1C=CN=C1: activation energy 48.6 ± 0.8 kcal/mol
→ CC[C@@H](CCCl)[C@H]1C=CN=C1: activation energy 50.6 ± 0.8 kcal/mol
→ ClC/C=C/CCC1C=CCN1: activation energy 74.3 ± 0.8 kcal/mol

* * *

From F/C=C/CCl.c1cc[nH]c1
→ F[C@@H]1[C@@H](CCl)[C@H]2C=C[C@@H]1N2: activation energy 26.5 ± 0.7 kcal/mol
→ F[C@@H](/C=C/Cl)[C@@H]1C=CNC1: activation energy 49.5 ± 0.7 kcal/mol
→ F/C=C(/CCl)C1C=CCN1: activation energy 59.1 ± 0.7 kcal/mol
→ F/C=C/[C@@H](Cl)[C@@H]1C=CCN1: activation energy 64.1 ± 0.7 kcal/mol

* * *

From C=CCCl.c1cc[nH]c1
→ ClC[C@@H]1C[C@@H]2C=C[C@H]1N2: activation energy 26.9 ± 0.6 kcal/mol
→ Cl/C=C/CC1CC=CN1: activation energy 47.5 ± 0.7 kcal/mol
→ C[C@@H](CCl)[C@@H]1C=CN=C1: activation energy 47.5 ± 0.6 kcal/mol
→ Cl/C=C\CC1CC=CN1: activation energy 47.6 ± 0.6 kcal/mol
→ C[C@@H](CCl)[C@H]1C=CN=C1: activation energy 48.0 ± 0.6 kcal/mol
→ Cl/C=C/CC1C=CNC1: activation energy 48.7 ± 0.6 kcal/mol
→ ClCCCC1C=CN=C1: activation energy 49.8 ± 0.6 kcal/mol
→ C[C@@H](CCl)[C@H]1C=CC=N1: activation energy 54.5 ± 0.6 kcal/mol
→ ClC/C=C\C1C=CCN1: activation energy 60.2 ± 0.6 kcal/mol
→ CC(CCl)n1cccc1: activation energy 65.7 ± 0.7 kcal/mol
→ ClCCCn1cccc1: activation energy 66.6 ± 0.6 kcal/mol